Calculated reactions, lowest barriers found (gas phase, no zero-point energy; products apart; closed-shell steps only)

{"reactant": "C=C(C)CNC(=O)CC", "reactions_kcal_mol": [{"product": "C=C(C)C/N=C(/O)CC", "reaction_energy": 14, "barrier": 47, "error": 1, "type": "[1,3] hydrogen shift"}, {"product": "C=C(C)COC(=N)CC", "reaction_energy": 17, "barrier": 59, "error": 1, "type": "[3,3] sigmatropic shift"}, {"product": "C=C1CNC(O)(CC)C1", "reaction_energy": 12, "barrier": 64, "error": 1}, {"product": "CCC1(O)CC(C)=CN1", "reaction_energy": 6, "barrier": 67, "error": 1}, {"product": "CCC1=NCC(C)(C)O1", "reaction_energy": -3, "barrier": 70, "error": 1}, {"product": "C=C(C)CN/C(O)=C/C", "reaction_energy": 26, "barrier": 73, "error": 1, "type": "[1,3] hydrogen shift"}, {"product": "C=C(C)CN.CC=C=O", "reaction_energy": 44, "barrier": 78, "error": 1}, {"product": "CCC1(O)C=C(C)CN1", "reaction_energy": 8, "barrier": 80, "error": 1}, {"product": "C/C=C1/NCC(C)CO1", "reaction_energy": 18, "barrier": 81, "error": 1}, {"product": "C=C(C)CN=C=O.CC", "reaction_energy": 19, "barrier": 87, "error": 1, "type": "loss of ethane"}, {"product": "C=CC.C=NC(=O)CC", "reaction_energy": 35, "barrier": 99, "error": 1, "type": "loss of propene"}]}


{"reactant": "CC(=O)NCc1ccc(Cl)cc1", "reactions_kcal_mol": [{"product": "C/C(O)=N\\Cc1ccc(Cl)cc1", "reaction_energy": 14, "barrier": 48, "error": 1, "type": "[1,3] hydrogen shift"}, {"product": "C=C1NCC2(C=CC(Cl)=CC2)O1", "reaction_energy": 48, "barrier": 79, "error": 1}, {"product": "CC1=NCC2(C=CC(Cl)=CC2)O1", "reaction_energy": 33, "barrier": 83, "error": 1}, {"product": "C.O=C=NCc1ccc(Cl)cc1", "reaction_energy": 17, "barrier": 86, "error": 1, "type": "loss of methane"}]}


{"reactant": "C=C(C)CC(S)C(=C)Cl", "reactions_kcal_mol": [{"product": "C=C(C)C.C=C(Cl)C=S", "reaction_energy": 21, "barrier": 38, "error": 1}, {"product": "C=C(Cl)C1CC(C)(C)S1", "reaction_energy": -6, "barrier": 49, "error": 2}, {"product": "C=C1C[C@H](S)[C@@](C)(Cl)C1", "reaction_energy": -19, "barrier": 53, "error": 1}, {"product": "C[C@@]12C[C@H](S)[C@@](Cl)(C1)C2", "reaction_energy": -11, "barrier": 54, "error": 2}, {"product": "C=C(C)C[C@H]1S[C@]1(C)Cl", "reaction_energy": -4, "barrier": 56, "error": 1}]}


{"reactant": "C[C@H]1C[C@]1(C)/C=C/Cl", "reactions_kcal_mol": [{"product": "C=C(/C=C/Cl)CCC", "reaction_energy": -9, "barrier": 64, "error": 2}]}